Lowest calculated barriers found (gas phase, no zero-point energy; reactants and products apart; closed-shell steps only)

Reactions of CCCC(C)(O)N=C=N

| product | barrier (kJ/mol) | reaction energy (kJ/mol) |
|---|---|---|
| CCC/C(C)=N/C#N.O | 196 ± 3 | 26 ± 3 |
| CCCC(C)=O.N=C=N | 207 ± 3 | 38 ± 3 |
| CCCC(C)(O)NC#N | 333 ± 3 | -22 ± 3 |
| C.CCCC(=O)N=C=N | 360 ± 3 | 20 ± 3 |
| CC(=O)N=C=N.CCC | 365 ± 3 | 30 ± 3 |

Reactions of C=C(NC)C(CC)=C(C)C

| product | barrier (kJ/mol) | reaction energy (kJ/mol) |
|---|---|---|
| CCC(=C(C)C)/C(C)=N\C | 250 ± 3 | -15 ± 3 |
| C.C=C(C)C(=C)C(=C)NC | 352 ± 9 | 78 ± 3 |

Reactions of CC1CN=C(CO)ON1

| product | barrier (kJ/mol) | reaction energy (kJ/mol) |
|---|---|---|
| C=NC(=O)CO.CC=N | 130 ± 3 | -27 ± 3 |
| CNC1CN1C(=O)CO | 245 ± 3 | -51 ± 3 |
| CC1CN/C(=C/O)ON1 | 315 ± 3 | 66 ± 3 |

Reactions of NNC(N)PO.O=C1O/C1=C\S

| product | barrier (kJ/mol) | reaction energy (kJ/mol) |
|---|---|---|
| NNC([NH2+]C(=O)/C([O-])=C/S)PO | 6 ± 4 | -143 ± 4 |

Reactions of C[C@@]12C[C@]1(C(F)=S)C2

| product | barrier (kJ/mol) | reaction energy (kJ/mol) |
|---|---|---|
| C=C1CC(=C(F)S)C1 | 131 ± 2 | 3 ± 2 |
| C=C(C)C(=C)C(F)=S | 182 ± 2 | -73 ± 2 |
| CC1=C/C(=C(/F)S)C1 | 226 ± 3 | -11 ± 2 |
| CC1(CF)CC1=C=S | 261 ± 2 | 21 ± 2 |

Reactions of CC1(SC(=O)Cl)CN1

| product | barrier (kJ/mol) | reaction energy (kJ/mol) |
|---|---|---|
| CC(=S)CNC(=O)Cl | 135 ± 2 | -93 ± 2 |
| CC1=NC1.OC(=S)Cl | 154 ± 2 | 151 ± 2 |
| CC(=N)COC(=S)Cl | 208 ± 2 | 0 ± 2 |
| CC1=NC1.O=C(S)Cl | 214 ± 2 | 117 ± 2 |
| C/N=C(/C)SC(=O)Cl | 267 ± 2 | -47 ± 2 |
| C/N=C(\C)SC(=O)Cl | 276 ± 2 | -40 ± 2 |
| CC1(SCl)CN1.[C-]#[O+] | 283 ± 2 | 66 ± 2 |
| C=C(CN)SC(=O)Cl | 294 ± 2 | -36 ± 2 |

Reactions of C#CC(=S)C(O)CC

| product | barrier (kJ/mol) | reaction energy (kJ/mol) |
|---|---|---|
| C#C/C(S)=C\O.C=C | 197 ± 2 | 109 ± 2 |
| C=C=C=S.CCC=O | 201 ± 2 | 74 ± 2 |
| C#C[C@]1(S)O[C@H]1CC | 235 ± 2 | 76 ± 2 |
| C/C=C/O.C=C=C=S | 247 ± 2 | 110 ± 2 |
| C#C/C(S)=C(\O)CC | 259 ± 2 | -21 ± 2 |
| CCC1OCC2=C1S2 | 331 ± 2 | 144 ± 2 |
| C=C1OC(CC)C1=S | 331 ± 2 | -40 ± 2 |
| CCC1OC=CC1=S | 333 ± 9 | -148 ± 2 |
| C#CC(=S)C=O.CC | 398 ± 2 | 81 ± 2 |

Reactions of C[C@H](Cl)[C@@H]1C=N1

| product | barrier (kJ/mol) | reaction energy (kJ/mol) |
|---|---|---|
| [C-]#[N+]CC(C)Cl | 179 ± 2 | -88 ± 2 |
| C[C@H]1N=C[C@H]1Cl | 189 ± 9 | -53 ± 2 |
| Cl.[C-]#[N+]/C=C\C | 190 ± 2 | -16 ± 2 |
| CC(Cl)CC#N | 194 ± 9 | -182 ± 2 |
| ClCCC1C=N1 | 323 ± 2 | 9 ± 2 |